Calculated relative energies of isomers, kJ/mol (gas phase, no zero-point energy; best shapes found; machine-learned potential, ±3 kJ/mol)

CN/C=C(/OCN)C(=O)OC < COC(CN)(OC)C(=O)C=N < COC(OC)=C(C=N)OCN
0, 86, 133

CC(C)(C)C1C=NN=N1 < CC(C)(C)/C=C/N=[N+]=[N-] < CC(C)(C)C=C=NN=N
0, 35, 135